Calculated relative energies of isomers, eV (gas phase, no zero-point energy; best shapes found; ±0.02 eV)

isomer,energy
O=CC1=CCC(=O)S1,0.00
O=C1CC=C=COS1,2.72
C#CC1OSC(=C)O1,3.22
OC1=CC=C=COS1,3.24
O=C=CC=C=COS,3.25

isomer,energy
C/C=C/[SiH]=O,0.00
C=C(C)[SiH]=O,0.04
CC1=C[SiH]1O,0.08

isomer,energy
C=C(C)[C@@H]1SC[C@@H](OC)S1,0.00
COC(C=S)C/C(C)=C\S,0.65
C=C(C)C(S)S/C=C/OC,0.69
COC(C=S)C/C(C)=C/S,0.69
C=C(C)[CH-]/[S+]=C/C(S)OC,2.02

isomer,energy
OCCc1cnc[nH]1,0.00
OCCC1=NCN=C1,0.59
OCCC1C=NC=N1,0.83
OC/C=C1/C=NCN1,1.01
C1=N[C@@H]2OCC[C@H]2N1,1.43
O[C@@H]1C[C@@]12C=NCN2,1.62

isomer,energy
FBCON/C=C\Cl,0.00
N=C(BCO)C(F)Cl,0.10
F[C@@H](Cl)[C@@H]1BCON1,1.29
FC1(Cl)[BH2-]CO[NH+]=C1,2.12
FC(Cl)C1=[BH-]C[OH+]N1,3.01

isomer,energy
CC/C(N)=N/C(C)(C)N,0.00
C=C(N)N(C)C(C)(C)N,0.93
[CH-]=C(N)[NH+](C)C(C)(C)N,3.73